Lowest calculated barriers found (gas phase, electronic energies; products apart; closed-shell steps only; machine-learned potential, ±0.6 kcal/mol)

{"reactant": "CO/N=C(\\F)CON", "reactions_kcal_mol": [{"product": "C=C(F)NOC.N=O", "barrier": 51.0, "reaction_energy": 35.1}, {"product": "CO[N-]/C(F)=C/O[NH3+]", "barrier": 59.8, "reaction_energy": 59.3, "type": "[1,3] hydrogen shift"}, {"product": "CON/C(F)=C/ON", "barrier": 66.5, "reaction_energy": 14.8, "type": "[1,3] hydrogen shift"}, {"product": "CON=C=CON.F", "barrier": 79.3, "reaction_energy": 32.9, "type": "loss of hydrogen fluoride"}]}